Calculated relative energies of isomers, kcal/mol (electronic energies, gas phase; best shapes found; ±0.5 kcal/mol)

| isomer | energy |
|---|---|
| C=C(OC)C(C)CC=O | 0 |
| C=C(/C=C/COC)OC | 21 |
| COCC1C=C(OC)C1 | 29 |
| C=[O+][C-](C)/C=C/COC | 62 |